Calculated relative energies of isomers, kcal/mol (electronic energies, gas phase; best shapes found; ±0.6 kcal/mol)

| isomer | energy |
|---|---|
| O=[N+]([O-])[C@H]1CC=C[C@@H]1F | 0.0 |
| O=NOC/C=C/C=C/F | 18.3 |
| C=CC(/C=C/F)ON=O | 22.9 |
| O=[N+]([O-])[C@H]1C[C@@H]1/C=C/F | 24.6 |
| [O-][N+]1=CC(/C=C/F)CO1 | 25.2 |
| O=NO[C@H]1C[C@@H]1/C=C/F | 29.1 |

---

| isomer | energy |
|---|---|
| FC(F)C1CC=CC1 | 0.0 |
| C=C(/C=C\C)C(F)F | 17.7 |
| C=C[C@H]1C[C@@H]1C(F)F | 24.5 |

---

| isomer | energy |
|---|---|
| CC(=O)O/C=C/C=C(/C)C=O | 0.0 |
| CC(=O)O/C=C/C=C/C=C\O | 6.3 |
| CC(=O)O/C=C/[C@H]1C[C@@H]1C=O | 10.3 |

---

| isomer | energy |
|---|---|
| CS/C=C\C(=O)Cl | 0.0 |
| C/C(C=S)=C(/O)Cl | 11.7 |
| CSC=C=C(O)Cl | 35.8 |